Lowest calculated barriers found (gas phase, electronic energies; products apart; closed-shell steps only; machine-learned potential)

O=C(O)C(=O)Cc1ccc(F)cc1
→ O=C1CC2(C=CC(F)=CC2)OC1=O: ΔE = +127 ± 4 kJ/mol, barrier 278 ± 4 kJ/mol
→ O=C(O)/C(O)=C\c1ccc(F)cc1: ΔE = +29 ± 4 kJ/mol, barrier 298 ± 4 kJ/mol  ([1,3] hydrogen shift)
→ O=C(O)/C(O)=C/c1ccc(F)cc1: ΔE = -4 ± 4 kJ/mol, barrier 327 ± 4 kJ/mol  ([1,3] hydrogen shift)
→ O=C1C[C@@H]2C=CC(F)=C[C@H]2OC1=O: ΔE = +147 ± 4 kJ/mol, barrier 327 ± 4 kJ/mol
→ O=C=O.O=CCc1ccc(F)cc1: ΔE = -17 ± 4 kJ/mol, barrier 335 ± 4 kJ/mol  (loss of carbon dioxide)

O=C(O)C(=O)CC1CC1
→ O=C1OC1(O)CC1CC1: ΔE = +121 ± 2 kJ/mol, barrier 149 ± 2 kJ/mol
→ O=C(O)CC1CC1.[C-]#[O+]: ΔE = +2 ± 2 kJ/mol, barrier 267 ± 2 kJ/mol  (loss of carbon monoxide)
→ C1=CC1.C=C(O)C(=O)O: ΔE = +234 ± 2 kJ/mol, barrier 317 ± 2 kJ/mol
→ O=C(O)/C(O)=C/C1CC1: ΔE = +5 ± 2 kJ/mol, barrier 326 ± 2 kJ/mol  ([1,3] hydrogen shift)
→ O=C=O.O=CCC1CC1: ΔE = -16 ± 2 kJ/mol, barrier 333 ± 2 kJ/mol  (loss of carbon dioxide)
→ O=C1C[C@@H]2C[C@@H]2C1(O)O: ΔE = +15 ± 2 kJ/mol, barrier 346 ± 2 kJ/mol
→ C=C1CC1.O=CC(=O)O: ΔE = +180 ± 2 kJ/mol, barrier 371 ± 2 kJ/mol
→ C=C1CC1.O=C=C(O)O: ΔE = +349 ± 2 kJ/mol, barrier 398 ± 2 kJ/mol

COC(=O)CC(=O)C(=O)O
→ COC(=O)CC1(O)OC1=O: ΔE = +121 ± 2 kJ/mol, barrier 154 ± 2 kJ/mol
→ COC1(O)CC(=O)C(=O)O1: ΔE = +60 ± 2 kJ/mol, barrier 182 ± 2 kJ/mol
→ COC(=O)CC(=O)O.[C-]#[O+]: ΔE = -1 ± 2 kJ/mol, barrier 230 ± 2 kJ/mol  (loss of carbon monoxide)
→ CO/C(O)=C/C(=O)C(=O)O: ΔE = +61 ± 2 kJ/mol, barrier 282 ± 2 kJ/mol  ([1,3] hydrogen shift)
→ COC(=O)/C=C(/O)C(=O)O: ΔE = +32 ± 2 kJ/mol, barrier 287 ± 2 kJ/mol  ([1,3] hydrogen shift)

O=C(O)CCC(=O)C(=O)O
→ O=C(O)CCC1(O)OC1=O: ΔE = +123 ± 2 kJ/mol, barrier 157 ± 2 kJ/mol
→ O=C(O)C1=CCC(O)(O)O1: ΔE = +69 ± 2 kJ/mol, barrier 211 ± 2 kJ/mol
→ O=C1CC=C(O)OC1(O)O: ΔE = +122 ± 2 kJ/mol, barrier 221 ± 2 kJ/mol
→ O=C=O.O=CCCC(=O)O: ΔE = -24 ± 2 kJ/mol, barrier 331 ± 2 kJ/mol  (loss of carbon dioxide)
→ CCC(=O)C(=O)O.O=C=O: ΔE = -25 ± 2 kJ/mol, barrier 332 ± 2 kJ/mol  (loss of carbon dioxide)
→ O=C(O)C(=O)CC=C(O)O: ΔE = +126 ± 2 kJ/mol, barrier 346 ± 2 kJ/mol  ([1,3] hydrogen shift)

C=C(C)CC(=O)C(=O)O
→ C=C(C)C[C]O.O=C=O: ΔE = +196 ± 2 kJ/mol, barrier 183 ± 2 kJ/mol  (loss of carbon dioxide)
→ C=C(C)C.O=C=O.[C-]#[O+]: ΔE = -24 ± 2 kJ/mol, barrier 207 ± 2 kJ/mol
→ C=C1CC(=O)C(O)(O)C1: ΔE = +28 ± 2 kJ/mol, barrier 227 ± 2 kJ/mol
→ CC1COC(=O)C(=O)C1: ΔE = 0 ± 2 kJ/mol, barrier 288 ± 2 kJ/mol
→ CC1=CC(C(=O)O)OC1: ΔE = +10 ± 2 kJ/mol, barrier 299 ± 8 kJ/mol
→ C=C(C)CC=O.O=C=O: ΔE = -18 ± 2 kJ/mol, barrier 332 ± 2 kJ/mol  (loss of carbon dioxide)

O=C(O)C(=O)CB(O)O
→ O=C1OC1(O)CB(O)O: ΔE = +127 ± 3 kJ/mol, barrier 145 ± 3 kJ/mol
→ O=C1CB(O)OC1(O)O: ΔE = +36 ± 3 kJ/mol, barrier 207 ± 3 kJ/mol
→ O.O=C1CB(O)OC1=O: ΔE = +67 ± 3 kJ/mol, barrier 226 ± 3 kJ/mol  (loss of water)
→ O=C(C=[B-](O)O)C(O)=[OH+]: ΔE = +180 ± 3 kJ/mol, barrier 229 ± 3 kJ/mol  ([1,4] hydrogen shift)
→ O=C(O)/C(O)=C\B(O)O: ΔE = +13 ± 3 kJ/mol, barrier 269 ± 3 kJ/mol  ([1,3] hydrogen shift)
→ O=C(O)/C(O)=C/B(O)O: ΔE = -9 ± 3 kJ/mol, barrier 274 ± 3 kJ/mol  ([1,3] hydrogen shift)
→ CC(=O)C(=O)OB(O)O: ΔE = -92 ± 3 kJ/mol, barrier 314 ± 3 kJ/mol

O=C(O)C(=O)CC1CCC1
→ O=C1OC1(O)CC1CCC1: ΔE = +120 ± 2 kJ/mol, barrier 145 ± 2 kJ/mol
→ OC(O)=C1C[C@@H]2CC[C@@H]2O1: ΔE = +96 ± 2 kJ/mol, barrier 396 ± 2 kJ/mol

O=C(O)C(=O)CCl
→ O=C1OC1(O)CCl: ΔE = +112 ± 2 kJ/mol, barrier 154 ± 2 kJ/mol
→ O=C(O)CCl.[C-]#[O+]: ΔE = -3 ± 2 kJ/mol, barrier 229 ± 2 kJ/mol  (loss of carbon monoxide)
→ CCl.O=C=O.[C-]#[O+]: ΔE = -41 ± 2 kJ/mol, barrier 278 ± 2 kJ/mol
→ O=C(O)C1(Cl)CO1: ΔE = +96 ± 2 kJ/mol, barrier 286 ± 2 kJ/mol
→ O=C(O)/C(O)=C\Cl: ΔE = +22 ± 2 kJ/mol, barrier 300 ± 2 kJ/mol  ([1,3] hydrogen shift)
→ O=C=O.O=CCCl: ΔE = -30 ± 2 kJ/mol, barrier 326 ± 2 kJ/mol  (loss of carbon dioxide)
→ Cl.O=C1COC1=O: ΔE = +114 ± 2 kJ/mol, barrier 354 ± 2 kJ/mol  (loss of hydrogen chloride)